Calculated barriers (gas phase, electronic energies; relative to separate molecules; from a machine-learned potential, ±0.7 kcal/mol)

CC#CC(=[NH:1])[NH:2][SiH3] → CC#C/C([NH2:1])=[N:2]\[SiH3] ([1,3] hydrogen shift): broken N2-H3; formed N1-H3; barrier 45 kcal/mol

C[C:1]#[C:2]C(=N)N[SiH3:3] → C/[CH:1]=[C:2]1/C(=N)N[SiH2:3]1 (rearrangement): broken Si3-H4; formed C1-H4, C2-Si3; barrier 49 kcal/mol

C[C:1]#C[C:2](=N)[NH:3][SiH3:4] → C[CH:1]=C=[C:2]=N.[NH:3]=[SiH2:4] (fragmentation): broken C2-N3, Si4-H5; formed C1-H5; barrier 76 kcal/mol

CC#[C:1][C:2](=N)[NH:3][SiH3] → CC#[CH:1].N=[C:2]=[N:3][SiH3] (fragmentation): broken C1-C2, N3-H4; formed C1-H4; barrier 85 kcal/mol


NC[N:1]([CH2:2]O)[O:3]C#[C:4][SiH3] → NC/[N:1]=[CH:2]/O.[SiH3][CH:4]=C=[O:3] (fragmentation): broken N1-O3, C2-H5; formed C4-H5; barrier 15 kcal/mol

N[CH2:1][N:2](CO)[O:3]C#[C:4][SiH3] → N/[CH:1]=[N:2]\CO.[SiH3][CH:4]=C=[O:3] (fragmentation): broken C1-H5, N2-O3; formed C4-H5; barrier 18 kcal/mol

NC[N:1]([CH2:2]O)[O:3]C#C[SiH3] → NC[NH:1][CH:2](O)[O:3]C#C[SiH3] (rearrangement): broken N1-O3, C2-H4; formed N1-H4, C2-O3; barrier 46 kcal/mol


C/C(=[CH:1]\C)[OH:2].C=[C:3]=[C:4](C)SC → C=[C:3]([C@H:1](C)C(C)=[O:2])[C@@H:4](C)SC (addition): broken O2-H5; formed C1-C3, H5-C4; barrier 26 kcal/mol

C/C(=[CH:1]\C)[OH:2].C=[C:3]=[C:4](C)SC → C=[CH:3][C@@:4](C)(SC)[C@@H:1](C)C(C)=[O:2] (addition): broken O2-H5; formed C1-C4, H5-C3; barrier 29 kcal/mol

C/C(=[CH:1]\C)[OH:2].CSC(C)=[C:4]=[CH2:3] → CS/C(C)=[CH:4]/[CH2:3][CH:1](C)C(C)=[O:2] (addition): broken O2-H5; formed C1-C3, H5-C4; barrier 29 kcal/mol

C/[CH:1]=[C:2](\C)O.CS[C:4](C)=C=[CH2:3] → CS[C@@:4](C)(C#[CH:3])[C@:2](C)(O)[CH2:1]C (addition): broken C3-H5; formed C1-H5, C2-C4; barrier 41 kcal/mol

C/C=C(\C)[OH:1].CSC(C)=[C:3]=[CH2:2] → C/C=C(\C)[O:1][CH2:2]/[CH:3]=C(\C)SC (addition): broken O1-H4; formed O1-C2, H4-C3; barrier 60 kcal/mol